Calculated barriers (gas phase, electronic energies; relative to separate molecules; closed-shell steps only; from a machine-learned potential)

reactant: C=C(F)SC1C=CNC1
product: FC(=S)CC1C=CCN1
barrier: 91 ± 3 kJ/mol

reactant: C=C(F)SC1C=CNC1
product: C1=CCNC=1.CC(F)=S
barrier: 257 ± 3 kJ/mol

reactant: C=C(F)SC1C=CNC1
product: C=C(F)S[C@@]12CN[C@@H]1C2
barrier: 332 ± 9 kJ/mol

reactant: C=C(C=O)SC.SCSC1=CC1
product: C[S+]1/C(=C\[O-])CC2(SCS)CC12
barrier: 61 ± 4 kJ/mol

reactant: C=C(C=O)SC.SCSC1=CC1
product: C=C(SC)[C@@H](O)[C@H]1C=C1SCS
barrier: 92 ± 4 kJ/mol

reactant: C=C(C=O)SC.SCSC1=CC1
product: C=C(SC)C(O)SCSC1=CC1
barrier: 152 ± 4 kJ/mol

reactant: C#CC1CCC1.CN
product: C=C(NC)C1CCC1
barrier: 279 ± 2 kJ/mol

reactant: C#CB(O)O.CC(=O)O
product: C=C(OC(C)=O)B(O)O
barrier: 128 ± 3 kJ/mol

reactant: C#CB(O)O.CC(=O)O
product: C#CB(O)OC(C)(O)O
barrier: 167 ± 3 kJ/mol

reactant: C#CB(O)O.CC(=O)O
product: C=C(O)OC(=C)B(O)O
barrier: 193 ± 3 kJ/mol

reactant: C#CB(O)O.CC(=O)O
product: C=C(O)O/C=C/B(O)O
barrier: 205 ± 3 kJ/mol

reactant: C#CB(O)O.CC(=O)O
product: CC(=O)O/C=C/B(O)O
barrier: 254 ± 3 kJ/mol

reactant: C#CB(O)O.CC(=O)O
product: C.C#CB(O)OC(=O)O
barrier: 375 ± 3 kJ/mol

reactant: C#CB(O)O.CC(=O)O
product: C#CB(O)OC.O=CO
barrier: 477 ± 3 kJ/mol

reactant: C#CCF.CN
product: [CH-]=C(CF)[NH2+]C
barrier: 118 ± 2 kJ/mol

reactant: C#CCF.CN
product: C=C(CF)NC
barrier: 255 ± 2 kJ/mol

reactant: C#CCF.CN
product: C=C(CN)CF
barrier: 276 ± 9 kJ/mol

reactant: C#CCF.C=CC(=C)OC
product: COC1=CCC(CF)=CC1
barrier: 100 ± 3 kJ/mol

reactant: C#CCF.C=CC(=C)OC
product: C=C(OC)C(C)C=C=CF
barrier: 139 ± 3 kJ/mol

reactant: C#CCF.C=CC(=C)OC
product: C=CC(C)(C=C=CF)OC
barrier: 160 ± 3 kJ/mol

reactant: CCOC(=C=CS)/C(C)=N/C
product: C/N=C(\C)C(=O)/C=C\S.C=C
barrier: 185 ± 3 kJ/mol

reactant: CCOC(=C=CS)/C(C)=N/C
product: CCOC(=C\C=S)/C(C)=N/C
barrier: 187 ± 3 kJ/mol

reactant: CCOC(=C=CS)/C(C)=N/C
product: CCOC(=C/C=S)/C(C)=N/C
barrier: 197 ± 3 kJ/mol

reactant: CCOC(=C=CS)/C(C)=N/C
product: C#C/C(OCC)=C(/C)N(C)S
barrier: 223 ± 9 kJ/mol

reactant: C#CC(C)=O.C=P
product: CC1=C=CPCO1
barrier: 61 ± 2 kJ/mol

reactant: C#CC(C)=O.C=P
product: CC1=C=CCPO1
barrier: 85 ± 2 kJ/mol

reactant: C#CC(C)=O.C=P
product: C=P/C=C/C(C)=O
barrier: 102 ± 2 kJ/mol

reactant: C#CC(C)=O.C=P
product: C#CC(=C)OCP
barrier: 141 ± 2 kJ/mol

reactant: BC.C#Cc1ccco1
product: C=C(BC)c1ccco1
barrier: 9 ± 3 kJ/mol

reactant: BC.C#Cc1ccco1
product: C#C[C@@H]1C=C[C@@H](BC)O1
barrier: 120 ± 3 kJ/mol

reactant: BC.C#Cc1ccco1
product: C#CC1(BC)C=CCO1
barrier: 121 ± 3 kJ/mol

reactant: BC.C#Cc1ccco1
product: CBC=C=C1CC=CO1
barrier: 131 ± 3 kJ/mol

reactant: BC.C#Cc1ccco1
product: C#C[C-]1C=CC[O+]1BC
barrier: 172 ± 3 kJ/mol

reactant: BC.C#Cc1ccco1
product: BCC=C=C1CC=CO1
barrier: 255 ± 3 kJ/mol

reactant: CC1=C(C(C)(F)Cl)CO1
product: C=C(C(C)=O)C(C)(F)Cl
barrier: 120 ± 3 kJ/mol

reactant: CC1=C(C(C)(F)Cl)CO1
product: CC(=O)/C(CCl)=C(\C)F
barrier: 178 ± 3 kJ/mol

reactant: CC1=C(C(C)(F)Cl)CO1
product: C=C1OC/C1=C(/C)Cl.F
barrier: 208 ± 3 kJ/mol

reactant: CC1=C(C(C)(F)Cl)CO1
product: C=C(Cl)C1=C(C)OC1.F
barrier: 231 ± 3 kJ/mol

reactant: C#COc1ccccc1.C=C/C=C/OC
product: COC1C=CCC(Oc2ccccc2)=C1
barrier: 98 ± 3 kJ/mol

reactant: C#COc1ccccc1.C=C/C=C/OC
product: C#COC1=C[C@@H]2C=C[C@H]1C[C@@H]2/C=C/OC
barrier: 162 ± 3 kJ/mol

reactant: NCC#CC(=O)C(N)N
product: N=CN.NCC=C=C=O
barrier: 201 ± 3 kJ/mol

reactant: NCC#CC(=O)C(N)N
product: N.N=CC(=O)C#CCN
barrier: 233 ± 3 kJ/mol

reactant: NCC#CC(=O)C(N)N
product: C#CCN.N=CN.[C-]#[O+]
barrier: 258 ± 3 kJ/mol

reactant: NCC#CC(=O)C(N)N
product: NCC1=CC(=O)C(N)N1
barrier: 330 ± 9 kJ/mol